[1,3] shift of a group, calculated barrier (electronic energies, gas phase; closed-shell steps only)

(barrier; eV)
- C=CNOC(=S)CC=S → C=CNSC(=O)CC=S: 1.31 ± 0.09
- C[C@H]1CO[C@@]1(C)C#CCl → CC1=C=C(Cl)OCC1C: 2.36 ± 0.03
- CN[C@H]1S[C@@H](F)CNC1=O → C[NH+]1C(F)CNC(=O)C1[S-]: 2.68 ± 0.03
- C/N=C(\COC)OC(F)(F)F → COCC(=O)N(C)C(F)(F)F: 2.70 ± 0.03
- C/N=C(\C)P(C)C → C/P=C(\C)N(C)C: 3.43 ± 0.02
- C=C(N(C)CN)C(C)(O)SC → CC/C(=N/CN)C(C)(O)SC: 3.80 ± 0.03